Isomers, calculated energies in kJ/mol (gas phase, no zero-point energy; best shapes found; ±3 kJ/mol)

| isomer | energy |
|---|---|
| C[C@@H]1[C@H](C)N2C[C@]1(C)NC=N2 | 0 |
| C=NC(C)/C(C)=C(/C)NC=N | 6 |
| CC1=C(C)C(C)N(C)N=CN1 | 43 |
| C=C/C(C)=C(/C)N/C=N\NC | 107 |
| CC1=[NH+]C[N-]N(C)C(C)=C1C | 132 |
| CC1=C(C)C(C)N(C)N[C]N1 | 160 |

---

| isomer | energy |
|---|---|
| C=C(CF)/C(Cl)=C/N | 0 |
| C/C(CF)=C(/Cl)C=N | 10 |
| NC1CC(CF)=C1Cl | 55 |